Substituent effects on [R]CCBr with methoxide (substitution at carbon), calculated (gas phase, no zero-point energy; relative to the pair in contact; lowest routes found)

R = methylsulfinyl: CS(=O)CCBr.C[O-] → COCCS(C)=O.[Br-]

barrier, kcal/mol
CCBr.C[O-] → CCOC.[Br-]: 1.5 ± 0.4
CN(C)CCBr.C[O-] → COCCN(C)C.[Br-]: 2.8 ± 0.6
C[O-].Cc1ccc(CCBr)cc1 → COCCc1ccc(C)cc1.[Br-]: 3.2 ± 0.9
C[O-].Fc1ccc(CCBr)cc1 → COCCc1ccc(F)cc1.[Br-]: 3.5 ± 0.9
C[O-].Clc1ccc(CCBr)cc1 → COCCc1ccc(Cl)cc1.[Br-]: 3.6 ± 0.9
C[O-].N#Cc1ccc(CCBr)cc1 → COCCc1ccc(C#N)cc1.[Br-]: 3.8 ± 1.0
COCCBr.C[O-] → COCCOC.[Br-]: 3.9 ± 0.6
CS(=O)CCBr.C[O-] → COCCS(C)=O.[Br-]: 9.3 ± 0.6